Isomers, calculated energies in kcal/mol (gas phase, electronic energies; best shapes found; ±0.8 kcal/mol)

isomer,energy
C=[N+](C)[Si@@](N)([O-])[C@@H](S)OCC,0
CCO[C@H](S)[Si@@]1(N)CN(C)O1,40
CCOC(S)[Si](=N)ON(C)C,73